Calculated reactions (electronic energies, gas phase; relative to separate molecules; closed-shell steps only; machine-learned potential)

reaction, barrier (kcal/mol)
C=NCCCF.CC(C)=C=C=S -> CC1(C)C#CSN(CCCF)C1 | 26.3 ± 0.8
C=NCCCF.CC(C)=C=C=S -> CC(C)=C=CSC/N=C/CCF | 26.5 ± 0.9
C=NCCCF.CC(C)=C=C=S -> C=NC(CCF)C(C)(C)C=C=S | 69.7 ± 0.8
CC(=C=NSN)C(=O)O -> CC(C#N)(SN)C(=O)O | 24.8 ± 0.7
CC(=C=NSN)C(=O)O -> CC#CNSN.O=C=O | 48.2 ± 0.6
OC1COCC(=C(Cl)Cl)O1 -> O=CCOCC(=O)C(Cl)Cl | 41.4 ± 0.7
OC1COCC(=C(Cl)Cl)O1 -> O=CCOCC(O)=C(Cl)Cl | 47.8 ± 0.7
OC1COCC(=C(Cl)Cl)O1 -> O=C(CO/C=C/O)C(Cl)Cl | 60.1 ± 0.7
OC1COCC(=C(Cl)Cl)O1 -> C=C(OC(O)C=O)C(Cl)Cl | 67.2 ± 0.7
OC1COCC(=C(Cl)Cl)O1 -> COCC(OC=O)=C(Cl)Cl | 94.4 ± 0.7
NC1CC(=C=O)C=CO1 -> N=CCC(=C=O)CC=O | 41.3 ± 0.7
NC1CC(=C=O)C=CO1 -> N=CCC(=C=O)/C=C\O | 46.9 ± 0.6
NC1CC(=C=O)C=CO1 -> N/C=C/C(=C=O)/C=C\O | 56.7 ± 0.6
NC1CC(=C=O)C=CO1 -> N[C@@H]1CC2=C[C@@H](O1)C2=O | 68.0 ± 0.6
NC1CC(=C=O)C=CO1 -> O=C1NC2CC1=CCO2 | 74.6 ± 0.6
NC1CC(=C=O)C=CO1 -> OC1=C2C=COC(C2)N1 | 75.9 ± 0.7
NC1CC(=C=O)C=CO1 -> CC(=C=O)/C=C\OC=N | 92.8 ± 0.7
O=NC#CC1CO1 -> C#CC#[N+][O-].C=O | 31.7 ± 2.1
O=NC#CC1CO1 -> ON=C=C=C1CO1 | 58.1 ± 0.5
O=NC#CC1CO1 -> O=NC1=C=CCO1 | 58.7 ± 0.5
O=NC#CC1CO1 -> CC(=O)C#CN=O | 64.5 ± 2.1
O=NC#CC1CO1 -> C1=C=NOCOC=1 | 86.0 ± 2.1
CS[C@@H]1C[C@]1(C)CN -> CS/C=C/C(C)CN | 69.8 ± 2.1
CS[C@@H]1C[C@]1(C)CN -> CS/C(C)=C(/C)CN | 72.0 ± 0.6
CS[C@@H]1C[C@]1(C)CN -> CSC1C[NH2+]C[C-]1C | 76.6 ± 2.1
CS[C@@H]1C[C@]1(C)CN -> CSC(C)/C(C)=C/N | 77.2 ± 2.1
CS[C@@H]1C[C@]1(C)CN -> CS[C@H](C)[C@@]1(C)CN1 | 85.3 ± 0.6
CS[C@@H]1C[C@]1(C)CN -> CC1(CN)C=C1.CS | 88.0 ± 0.6
CS[C@@H]1C[C@]1(C)CN -> C=N.CS[C@@H]1C[C@H]1C | 103.0 ± 0.6